Substituent effects on [R]C#C with ozone ([3+2] cycloaddition), computed (gas phase, no zero-point energy; relative to separate molecules; lowest routes found; ±0.4 kcal/mol)

R = bromo: C#CBr.O=[O+][O-] → BrC1=COOO1

barrier, kcal/mol
C#CBr.O=[O+][O-] → BrC1=COOO1: 9.7
C#CC#CC.O=[O+][O-] → CC#CC1=COOO1: 9.3
C#CCN.O=[O+][O-] → NCC1=COOO1: 6.9
C#CC(N)=O.O=[O+][O-] → NC(=O)C1=COOO1: 7.5
C#CCC(=O)O.O=[O+][O-] → O=C(O)CC1=COOO1: 7.6
C#CCC#C.O=[O+][O-] → C#CCC1=COOO1: 7.3